Calculated reactions, lowest barriers found (gas phase, electronic energies; reactants and products apart; closed-shell steps only; machine-learned potential)

product, reaction energy, barrier (kcal/mol)

From C=CC(=C=NCCO)CO
C=CC#CNCCO.C=O	+36.5 ± 0.7	49.6 ± 0.7  (loss of formaldehyde)
N#C/C(=C\CCCO)CO	-25.7 ± 0.7	52.5 ± 2.1  ([1,5] shift of a group)
C=C/C(=C/N=C)CO.C=O	+16.1 ± 0.7	53.1 ± 0.7  (loss of formaldehyde)
C=C/C(=C\N=C)CO.C=O	+16.6 ± 0.7	54.2 ± 0.7  (loss of formaldehyde)
C/C=C(\[C]/N=C\CO)CO	+19.4 ± 0.7	59.8 ± 0.7  ([1,6] hydrogen shift)
C=CC=C=NCCO.C=O	+22.1 ± 0.7	72.1 ± 0.7  (loss of formaldehyde)
C=C/C(=C/N=C/CO)CO	-7.2 ± 0.7	77.8 ± 0.7  ([1,3] hydrogen shift)


From CNC(=S)N=O.O=BCN=C=O
C/N=C(/N=O)S/C(O)=N\CB=O	+9.3 ± 0.8	48.1 ± 0.9  (addition)


From BNC(C)CO
OCC1CBN1.[H][H]	+33.7 ± 0.4	74.8 ± 0.5  (loss of hydrogen)
BNC(=C)C.O	+7.4 ± 0.4	75.3 ± 0.4  (loss of water)
BNC(C)(C)O	-7.7 ± 0.4	91.5 ± 0.5
BNC(C)C=O.[H][H]	+26.3 ± 0.4	91.9 ± 0.4  (loss of hydrogen)
BNCC.C=O	+21.1 ± 0.4	95.5 ± 0.5  (loss of formaldehyde)


From CC1(N)CN1S.CN1OCC1=O
CNOCC(=O)NC1(C)CN1S	-22.2 ± 0.8	36.7 ± 0.8


From C[C@H]1C[C@](C)(O)SC1=O
CC(=O)CC(C)C(O)=S	+9.9 ± 0.6	43.3 ± 0.6
CC(=O)CC(C)C(=O)S	+8.8 ± 0.6	48.4 ± 0.6
CC(=S)CC(C)C(=O)O	+7.2 ± 0.6	55.1 ± 0.7
C/C(O)=C/C(C)C(=O)S	+16.8 ± 0.6	61.9 ± 0.6
C/C(O)=C\C(C)C(=O)S	+20.1 ± 0.6	62.0 ± 0.6
CC(=C=O)CC(C)(O)S	+32.3 ± 0.6	68.1 ± 0.6
C=C1CC(C)C(=O)S1.O	+15.8 ± 0.6	68.6 ± 0.6  (loss of water)
CC1=CC(C)C(=O)S1.O	+13.4 ± 0.6	70.1 ± 0.6  (loss of water)


From Br[C@H]1O[C@@H]2S[C@@H]2S1
SC1=COC(Br)S1	-3.4 ± 0.5	47.2 ± 2.1